Computed reactions, easiest found (electronic energies, gas phase; reactants and products apart)

Reactions of CCC(=C=O)C(=O)CS

| product | barrier (kJ/mol) | reaction energy (kJ/mol) |
|---|---|---|
| CCC(=C=O)C1(O)CS1 | 131 ± 3 | 69 ± 3 |
| CCC1C(=O)CSC1=O | 143 ± 3 | -97 ± 3 |
| CCC1=C(O)SCC1=O | 176 ± 3 | -70 ± 3 |
| CC/C(C=O)=C1\OC1S | 223 ± 3 | 137 ± 3 |
| CCC(=C=O)/C(O)=C\S | 259 ± 3 | 63 ± 3 |
| C/C=C(\C=O)C(=O)CS | 301 ± 3 | 19 ± 3 |
| C=S.CCC(=C=O)C=O | 460 ± 3 | 131 ± 3 |

Reactions of C=C(C)/N=C/C.S=C1C=CPC1

| product | barrier (kJ/mol) | reaction energy (kJ/mol) |
|---|---|---|
| C/C=N/[C@]1(C)CSC2=C[C@@H]1PC2 | 137 ± 4 | 56 ± 4 |

Reactions of CC1=NCC1Cl.N=C(S)CON

| product | barrier (kJ/mol) | reaction energy (kJ/mol) |
|---|---|---|
| C[C@]1(NC(=S)CON)NC[C@H]1Cl | 27 ± 4 | -120 ± 4 |

Reactions of CCC(CCO)(N=O)OC

| product | barrier (kJ/mol) | reaction energy (kJ/mol) |
|---|---|---|
| C=O.CC/C(CCO)=N\O | 187 ± 3 | -30 ± 3 |
| C=C.CO/C(CCO)=N\O | 200 ± 3 | 40 ± 3 |
| CCC(=O)CCO.CN=O | 246 ± 3 | -6 ± 3 |
| C=CC(CC)(N=O)OC.O | 302 ± 3 | 55 ± 3 |
| C/C=C(/CCO)N=O.CO | 304 ± 3 | 62 ± 3 |
| CC[C@H](OC)[C@@H](CO)N=O | 378 ± 9 | 16 ± 3 |
| CO[C@H](CCO)[C@@H](C)N=O | 378 ± 9 | 13 ± 3 |